Easiest reactions found, calculated (gas phase, no zero-point energy; relative to separate molecules)

Start: C=CCC(C)=O.c1c[nH]cn1

| product | barrier (kJ/mol) | reaction energy (kJ/mol) |
|---|---|---|
| CC(=O)C[C@@H]1C[C@@H]2N=C[C@H]1N2 | 118 ± 3 | -20 ± 3 |
| C=C(CC(C)=O)C1N=CCN1 | 244 ± 3 | 9 ± 3 |
| C=C(CC(C)=O)C1C=NCN1 | 268 ± 3 | 12 ± 3 |
| C=CCC(=O)CC1N=CCN1 | 286 ± 3 | 17 ± 3 |

* * *

Start: C=CCCC=O.c1c[nH]cn1

| product | barrier (kJ/mol) | reaction energy (kJ/mol) |
|---|---|---|
| O=CCC[C@@H]1C[C@@H]2C=N[C@H]1N2 | 120 ± 3 | -28 ± 3 |
| C=CCCC(O)n1ccnc1 | 181 ± 3 | -59 ± 3 |
| C=CC/C=C/OC1CN=CN1 | 189 ± 3 | 45 ± 3 |
| C[C@@H](CCC=O)[C@H]1C=NC=N1 | 199 ± 3 | -40 ± 3 |
| C=C[C@@H](CC=O)[C@H]1C=NCN1 | 247 ± 9 | 20 ± 3 |
| CC(CCC=O)n1ccnc1 | 267 ± 3 | -99 ± 3 |

* * *

Start: C=CC(=C)C.O=CCC(=O)O

| product | barrier (kJ/mol) | reaction energy (kJ/mol) |
|---|---|---|
| C=CC(=C)CC(O)CC(=O)O | 113 ± 2 | -58 ± 2 |
| CC1=CCC(CC(=O)O)OC1 | 114 ± 2 | -114 ± 2 |
| C=CC(C)(C)O/C=C/C(=O)O | 135 ± 2 | -45 ± 2 |
| C=C(C)C(C)O/C=C/C(=O)O | 141 ± 2 | -47 ± 2 |
| C=C(C)C(C)O/C(O)=C\C=O | 154 ± 2 | 25 ± 2 |
| C=C=C(C)CC(O)CC(=O)O | 155 ± 2 | -21 ± 2 |
| CC1=CCC(O)(CC=O)OC1 | 163 ± 2 | -42 ± 2 |
| CC1=CCOC(O)(CC=O)C1 | 168 ± 2 | -44 ± 2 |
| C=C(C)CCO/C(O)=C/C=O | 192 ± 2 | 21 ± 2 |
| C=C(C)[C@@H](C)[C@@H](C=O)C(=O)O | 216 ± 9 | -83 ± 2 |
| C=CC(=C)COC(O)CC=O | 246 ± 2 | 60 ± 2 |
| C=C=C(C)COC(O)CC=O | 290 ± 2 | 105 ± 2 |

* * *

Start: C=CC(=C)C.CP(C)CC=O

| product | barrier (kJ/mol) | reaction energy (kJ/mol) |
|---|---|---|
| CC1=CCOC(CP(C)C)C1 | 124 ± 3 | -96 ± 3 |
| CC(C)=CCC(=O)CP(C)C | 174 ± 3 | -120 ± 3 |
| C=C=C(C)CC(O)CP(C)C | 189 ± 3 | -3 ± 3 |
| C=CC(C)(C)C(=O)CP(C)C | 244 ± 4 | -105 ± 3 |
| C=C(C)C(C=O)CCP(C)C | 304 ± 3 | -81 ± 3 |

* * *

Start: C=CC(=C)C.CSCC=O

| product | barrier (kJ/mol) | reaction energy (kJ/mol) |
|---|---|---|
| C=C(C)C(C)O/C=C\SC | 158 ± 3 | -20 ± 3 |
| C=CC(C)(C)O/C=C\SC | 166 ± 3 | -16 ± 3 |
| C=C=C(C)CC(O)CSC | 199 ± 3 | -1 ± 3 |
| C=CC(C)(C)C(=O)CSC | 248 ± 3 | -103 ± 3 |

* * *

Start: C=CC(=C)C.O=CCc1cccs1

| product | barrier (kJ/mol) | reaction energy (kJ/mol) |
|---|---|---|
| C=C[C@@]1(C)C[C@@]2(CC=O)C=C[C@@H]1S2 | 135 ± 4 | -17 ± 4 |
| C=CC(C)CO/C=C/c1cccs1 | 177 ± 4 | -22 ± 4 |